Computed reactions, easiest found (gas phase, electronic energies; reactants and products apart; closed-shell steps only)

C=C=CC(C)(C)C
→ C#CC.C=C(C)C: barrier 60 ± 1 kcal/mol, ΔE = 23 ± 1 kcal/mol
→ C=CC1CC1(C)C: barrier 61 ± 2 kcal/mol, ΔE = -5 ± 1 kcal/mol
→ C=C(C)C.C=C=C: barrier 79 ± 1 kcal/mol, ΔE = 25 ± 1 kcal/mol
→ C=C(C)C=C(C)C: barrier 92 ± 1 kcal/mol, ΔE = -14 ± 1 kcal/mol  ([1,3] shift of a group)
→ CC1(C)C=CCC1: barrier 107 ± 1 kcal/mol, ΔE = -27 ± 1 kcal/mol
→ C.C=C=C=C(C)C: barrier 118 ± 1 kcal/mol, ΔE = 26 ± 1 kcal/mol  (loss of methane)

* * *

C1=CCN=CC1.CC(=O)C(C)O
→ CC(=O)[C@@H](C)O[C@@H]1CC=NCC1: barrier 57 ± 1 kcal/mol, ΔE = -12 ± 1 kcal/mol  (addition)

* * *

CCC(N)(N)CCCl
→ CCC(=N)CCCl.N: barrier 55 ± 1 kcal/mol, ΔE = 11 ± 1 kcal/mol  (loss of ammonia)
→ C/C=C(\N)CCCl.N: barrier 69 ± 1 kcal/mol, ΔE = 14 ± 1 kcal/mol  (loss of ammonia)
→ Cl.NC1(N)CCCC1: barrier 81 ± 1 kcal/mol, ΔE = 9 ± 1 kcal/mol  (loss of hydrogen chloride)
→ CC.N=C(N)CCCl: barrier 90 ± 1 kcal/mol, ΔE = 8 ± 1 kcal/mol  (loss of ethane)
→ CCC(N)(CN)CCl: barrier 110 ± 1 kcal/mol, ΔE = 2 ± 1 kcal/mol

* * *

NC(F)N=O.O=c1oocc1[SiH3]
→ NC(F)NO[SiH2]c1cooc1=O: barrier 25 ± 1 kcal/mol, ΔE = -61 ± 1 kcal/mol  (addition)
→ O=N[C@@H](F)N[C@@]1(O)OOC=C1[SiH3]: barrier 50 ± 1 kcal/mol, ΔE = 7 ± 1 kcal/mol  (addition)
→ NCF.O=N[SiH2]c1cooc1=O: barrier 51 ± 1 kcal/mol, ΔE = -4 ± 2 kcal/mol

* * *

C=C(CN=O)SC(=C)NC
→ C=C1C=[N+]([O-])C(C)(NC)S1: barrier 33 ± 1 kcal/mol, ΔE = -29 ± 1 kcal/mol
→ C=C(/C=[NH+]\[O-])SC(=C)NC: barrier 47 ± 1 kcal/mol, ΔE = -10 ± 1 kcal/mol  ([1,2] hydrogen shift)
→ C=C=NC.CC(=S)CN=O: barrier 54 ± 1 kcal/mol, ΔE = 25 ± 1 kcal/mol
→ C#CCN=O.CNC(C)=S: barrier 54 ± 1 kcal/mol, ΔE = 21 ± 1 kcal/mol
→ C=C(S)CN=O.C=C=NC: barrier 59 ± 1 kcal/mol, ΔE = 29 ± 1 kcal/mol
→ C#CNC.CC(=S)CN=O: barrier 65 ± 1 kcal/mol, ΔE = 41 ± 1 kcal/mol

* * *

C/C=C(\CO)OCN
→ C=N.CCC(=O)CO: barrier 32 ± 1 kcal/mol, ΔE = 2 ± 1 kcal/mol
→ CCC1(OCN)CO1: barrier 57 ± 1 kcal/mol, ΔE = 4 ± 1 kcal/mol
→ C/C=C\CO.NC=O: barrier 99 ± 2 kcal/mol, ΔE = -8 ± 1 kcal/mol

* * *

CCOC1C=COC1
→ C1=CCOC1.CC=O: barrier 50 ± 1 kcal/mol, ΔE = 10 ± 1 kcal/mol  (loss of acetaldehyde)
→ CCOC1C=CCO1: barrier 61 ± 1 kcal/mol, ΔE = -4 ± 1 kcal/mol  ([1,3] shift of a group)
→ CCO/C(C)=C/C=O: barrier 66 ± 1 kcal/mol, ΔE = -11 ± 1 kcal/mol
→ CCOC/C=C\C=O: barrier 67 ± 1 kcal/mol, ΔE = 2 ± 1 kcal/mol
→ C=C(CC=O)OCC: barrier 68 ± 2 kcal/mol, ΔE = -4 ± 1 kcal/mol

* * *

C=C1C=C(Cl)C1C
→ C=C=C/C(Cl)=C/C: barrier 39 ± 1 kcal/mol, ΔE = 4 ± 1 kcal/mol  (ring opening)
→ CC1=C(Cl)[C@@H]2C[C@H]12: barrier 80 ± 2 kcal/mol, ΔE = 16 ± 1 kcal/mol
→ CC1=C[C@@]2(Cl)C[C@@H]12: barrier 81 ± 2 kcal/mol, ΔE = 20 ± 1 kcal/mol
→ CC1=CC(Cl)=C1C: barrier 83 ± 1 kcal/mol, ΔE = 31 ± 1 kcal/mol  ([1,5] hydrogen shift)
→ C#CC(C)C(=C)Cl: barrier 91 ± 2 kcal/mol, ΔE = 9 ± 1 kcal/mol